Calculated reactions, lowest barriers found (electronic energies, gas phase; products apart; from a machine-learned potential)

# C=C=C(CCC)C(=C)CCO
* C=C=C(CCC)C(=C)C.C=O, barrier 44 ± 1 kcal/mol, ΔE = 19 ± 1 kcal/mol
* C=C.C=C=C(C)C(=C)CCO, barrier 90 ± 2 kcal/mol, ΔE = 25 ± 1 kcal/mol
# C/N=C1/[C@H]2C[SiH2][C@@H]12
* C=C/C(C=[SiH2])=N/C, barrier 22 ± 1 kcal/mol, ΔE = 7 ± 1 kcal/mol
* C/N=C1/C=C[SiH2]C1, barrier 42 ± 1 kcal/mol, ΔE = -39 ± 1 kcal/mol
* C=NC1=CC1C[SiH3], barrier 68 ± 1 kcal/mol, ΔE = 26 ± 1 kcal/mol
# CCC1=CN2C(=O)C2N1
* CCc1cnc([O-])c[nH+]1, barrier 1 ± 1 kcal/mol, ΔE = -34 ± 1 kcal/mol
* CCc1cnc[nH]1.[C-]#[O+], barrier 21 ± 1 kcal/mol, ΔE = -48 ± 1 kcal/mol
# CCC(=O)C1=C=CCC=N1
* C#C/C(=N\C=C)C(=O)CC, barrier 26 ± 1 kcal/mol, ΔE = -10 ± 1 kcal/mol
* CCC(=O)c1ccccn1, barrier 40 ± 1 kcal/mol, ΔE = -78 ± 1 kcal/mol
* CCC(=O)C1=NCCC#C1, barrier 56 ± 1 kcal/mol, ΔE = 15 ± 1 kcal/mol